Isomers, calculated energies in kJ/mol (electronic energies, gas phase; best shapes found; ±2 kJ/mol)

O=C(S)OC/N=C\S < O=C(S)ONCC=S < O=C(S)ON1CC1S < OC(=S)ON1CC1S < O[C@]1(S)ON2C[C@H]2S1
0, 159, 201, 228, 253